Lowest calculated barriers found (gas phase, no zero-point energy; reactants and products apart; closed-shell steps only; from a machine-learned potential)

Reactions of CC1(F)OC1=O.CN1NN1CS
→ CN1N(CS)N1[C@@]1(O)O[C@]1(C)F: barrier 140 ± 4 kJ/mol, ΔE -48 ± 4 kJ/mol  (addition)

Reactions of CC(S)(S)CN
→ CC(=S)CN.S: barrier 194 ± 2 kJ/mol, ΔE 77 ± 2 kJ/mol  (loss of hydrogen sulfide)
→ C/C(S)=C\N.S: barrier 259 ± 2 kJ/mol, ΔE 68 ± 2 kJ/mol  (loss of hydrogen sulfide)
→ C/C(S)=C/N.S: barrier 261 ± 2 kJ/mol, ΔE 59 ± 2 kJ/mol  (loss of hydrogen sulfide)
→ C=C(S)CN.S: barrier 266 ± 2 kJ/mol, ΔE 87 ± 2 kJ/mol  (loss of hydrogen sulfide)
→ CC([S-])(S)C=[NH2+].[H][H]: barrier 275 ± 2 kJ/mol, ΔE 193 ± 2 kJ/mol  (loss of hydrogen)
→ CC(N)(S)CS: barrier 297 ± 2 kJ/mol, ΔE -10 ± 2 kJ/mol
→ CC(=S)S.CN: barrier 311 ± 9 kJ/mol, ΔE 72 ± 2 kJ/mol  (loss of methylamine)

Reactions of C#CNC(=C)O.CCC1(C)C=N1
→ C#C/N=C(/O)C[C@@H]1N[C@]1(C)CC: barrier 107 ± 4 kJ/mol, ΔE -200 ± 4 kJ/mol  (addition)

Reactions of C=COPCC.CCC(=N)NO
→ CCPOC(C)O/N=C(\N)CC: barrier 120 ± 4 kJ/mol, ΔE -151 ± 4 kJ/mol

Reactions of CC1=CCCCC1=S
→ CC1=CCCC=C1S: barrier 250 ± 2 kJ/mol, ΔE 31 ± 2 kJ/mol  ([1,3] hydrogen shift)
→ CC1=C(S)CCC=C1: barrier 264 ± 2 kJ/mol, ΔE 23 ± 2 kJ/mol  ([1,5] hydrogen shift)
→ C=CC/C=C(/C)C=S: barrier 300 ± 9 kJ/mol, ΔE 116 ± 2 kJ/mol
→ C=C/C=C(/C)C(=C)S: barrier 320 ± 2 kJ/mol, ΔE 111 ± 2 kJ/mol
→ CC1=C2SC2CCC1: barrier 340 ± 9 kJ/mol, ΔE 102 ± 2 kJ/mol
→ C=CC(=S)C(C)C=C: barrier 409 ± 2 kJ/mol, ΔE 120 ± 2 kJ/mol

Reactions of ClC#CC1=CS1.N#C/C=C\OO
→ N#CC1C(OO)C2[C-](C#CCl)[S+]12: barrier 44 ± 4 kJ/mol, ΔE -32 ± 4 kJ/mol  ([2+2] cycloaddition)

Reactions of CC1(PO)C=[N+]1[c-]1ccc(Br)n1
→ C[C@@]1(P=O)CN1C1=N[C@@H](Br)C=C1: barrier 173 ± 4 kJ/mol, ΔE -144 ± 4 kJ/mol

Reactions of C#C[C@@]1(O)OC[C@H](C(=C)C)O1
→ C#CC(=O)OCC(O)C(=C)C: barrier 164 ± 2 kJ/mol, ΔE -34 ± 2 kJ/mol
→ C#CC(=O)OC(CO)C(=C)C: barrier 179 ± 2 kJ/mol, ΔE -26 ± 2 kJ/mol